Calculated reactions, lowest barriers found (gas phase, no zero-point energy; reactants and products apart; closed-shell steps only; from a machine-learned potential)

Reactions of C=CCC(=O)N(N)C(N)C=C

| product | barrier (kJ/mol) | reaction energy (kJ/mol) |
|---|---|---|
| C=CC(N)N1NCCCC1=O | 290 ± 9 | -56 ± 3 |
| C=C[C@@H](N)N(N)[C@@H]1C=CCO1 | 343 ± 3 | 74 ± 3 |


Reactions of CC(OC(=O)N(C)S)SO

| product | barrier (kJ/mol) | reaction energy (kJ/mol) |
|---|---|---|
| CC=S=O.CN(S)C(=O)O | 171 ± 3 | 65 ± 3 |
| CC(O)SO.C[N+]([S-])=C=O | 219 ± 3 | 223 ± 3 |


Reactions of CC1=CCOC1CCl

| product | barrier (kJ/mol) | reaction energy (kJ/mol) |
|---|---|---|
| C=C1OCC=C1C.Cl | 256 ± 2 | 38 ± 2 |
| CC(=C/CO)/C=C/Cl | 289 ± 2 | 46 ± 2 |
| CCl.Cc1ccoc1 | 300 ± 2 | 27 ± 2 |
| C=C[C@@]1(C)O[C@@H]1CCl | 302 ± 9 | 84 ± 2 |
| CC(/C=C\Cl)=C/CO | 318 ± 9 | 52 ± 2 |
| C=CC(=C)C(O)CCl | 475 ± 2 | 44 ± 2 |


Reactions of C=C1OC1=C=O.CN1ON=C1F

| product | barrier (kJ/mol) | reaction energy (kJ/mol) |
|---|---|---|
| C=C1OC12ON=C(F)N(C)C2=O | 37 ± 4 | -481 ± 4 |


Reactions of CCN[C@@H](C)[C@@](C)(O)F

| product | barrier (kJ/mol) | reaction energy (kJ/mol) |
|---|---|---|
| CCNC(C)C(C)=O.F | 178 ± 3 | 40 ± 3 |
| CC(=O)F.CCNCC | 373 ± 3 | 33 ± 3 |


Reactions of C[C@H](Br)[C@@H](C)C(=O)F

| product | barrier (kJ/mol) | reaction energy (kJ/mol) |
|---|---|---|
| Br.C=CC(C)C(=O)F | 237 ± 2 | 96 ± 2 |
| CC(=C=O)C(C)Br.F | 255 ± 2 | 127 ± 2 |
| C/C=C(\O)F.C=CBr | 302 ± 2 | 215 ± 2 |
| CC(C)C(Br)C(=O)F | 308 ± 2 | 15 ± 2 |
| CC(CCBr)C(=O)F | 309 ± 2 | 3 ± 2 |
| C/C(=C(/O)F)C(C)Br | 327 ± 2 | 88 ± 2 |


Reactions of N=C=NC1CN1.NNSC(F)=S

| product | barrier (kJ/mol) | reaction energy (kJ/mol) |
|---|---|---|
| N#CN([C@@H]1CN1)[C@](F)(S)SNN | 132 ± 4 | -35 ± 4 |
| NNS[C@@](F)(S)N=C=N[C@@H]1CN1 | 146 ± 4 | -21 ± 4 |
| F.NNSC(=S)N=C=NC1CN1 | 177 ± 4 | -26 ± 4 |


Reactions of C=CONS.N=C=C(Cl)CO

| product | barrier (kJ/mol) | reaction energy (kJ/mol) |
|---|---|---|
| C[C@@H](ONS)[C@](Cl)(C#N)CO | 81 ± 3 | -218 ± 3 |